Computed barriers and reaction energies (electronic energies, gas phase; products apart)

CC(C)C(/C(O)=C\[OH:2])=[O:1] → CC(C)/C(=C(\O)C=[O:2])[OH:1] ([1,5] hydrogen shift): broken O2-H3; formed O1-H3; Ea = 19 ± 2 kJ/mol   energy change 3 ± 2 kJ/mol

CC([CH3:1])[C:2](/C(O)=C\O)=[O:3] → C[C@@H]1[CH2:1][C@:2]1(/C(O)=C\O)[OH:3] (rearrangement): broken C1-H4; formed C1-C2, O3-H4; Ea = 353 ± 8 kJ/mol   energy change 118 ± 2 kJ/mol

CC(C)[C:1](=O)/[C:2](=C\O)[OH:3] → CC(C)[CH:1]=O.OC=[C:2]=[O:3] (fragmentation): broken C1-C2, O3-H4; formed C1-H4; Ea = 505 ± 2 kJ/mol   energy change 178 ± 2 kJ/mol